Isomers by computed energy, kJ/mol (gas phase, electronic energies; best shapes found; machine-learned potential)

| isomer | energy |
|---|---|
| CC(=O)/[O+]=C/C(C)(C)C | 0 |
| CC(=O)OCC[C+](C)C | 33 ± 2 |
| CC(=O)OC(C)[C+](C)C | 36 ± 2 |

| isomer | energy |
|---|---|
| C#C/C(=C\N)C(C)C | 0 |
| C=C=C(C=N)C(C)C | 4 ± 2 |
| C#C[C@@]1(CN)C[C@H]1C | 63 ± 2 |

| isomer | energy |
|---|---|
| CC1=NC2CSC(N)=C2CC1 | 0 |
| C=C=C1NC(NC(=C)C)CS1 | 181 ± 3 |
| C=C=C(N)SC/C=N/C(=C)C | 234 ± 3 |
| C=C=C(N)SCC1CC(C)=N1 | 241 ± 3 |

| isomer | energy |
|---|---|
| O=C1CCP/C1=C/Cl | 0 |
| CC1P/C(=C\Cl)C1=O | 51 ± 2 |
| C/C=P/C(=C=O)CCl | 68 ± 2 |
| C=CPC(=C=O)CCl | 82 ± 2 |
| C=CP1C(=O)C1CCl | 131 ± 2 |
| O=C1CC=[PH]=C1CCl | 157 ± 3 |
| C=CP1C(O)=C1CCl | 177 ± 2 |
| P=CCOC#CCCl | 284 ± 2 |

| isomer | energy |
|---|---|
| CC([SiH2]N)C(N)(N)C(=O)CN | 0 |
| CC(N)([SiH3])C(N)(N)C(=O)CN | 126 ± 3 |
| CC(N)([SiH2]CN)C(N)(N)C=O | 130 ± 3 |

| isomer | energy |
|---|---|
| CSC(N)C(=O)C(C)C | 0 |
| CCCC(=O)C(N)SC | 5 ± 3 |
| CS[C@@H](N)[C@]1(O)C[C@@H]1C | 89 ± 3 |